Isomers, calculated energies in kcal/mol (electronic energies, gas phase; best shapes found)

| isomer | energy |
|---|---|
| O=C1C[C@H]2CC[C@](Cl)(Br)[C@@H]12 | 0.0 |
| C=C1C=CCCC(Cl)(Br)O1 | 11.6 ± 0.7 |
| Cl[C@]1(Br)CC[C@H]2C=C(C2)O1 | 54.0 ± 0.7 |

| isomer | energy |
|---|---|
| CCOCCC(=O)NS | 0.0 |
| CCOCCN(S)C=O | 7.4 ± 0.6 |
| CCOCCC(O)N=S | 33.9 ± 2.1 |
| CCOCCC1ON1S | 64.3 ± 0.6 |

| isomer | energy |
|---|---|
| CC(=O)OC(=O)COC(F)(F)F | 0.0 |
| CC(=O)O/C(O)=C\OC(F)(F)F | 17.7 ± 0.8 |
| C=C(O)OC(=O)COC(F)(F)F | 20.5 ± 0.8 |

| isomer | energy |
|---|---|
| CCN(C#N)C(=O)O | 0.0 |
| CCN(O)C(=O)C#N | 46.3 ± 0.6 |
| CCN([O-])C(=O)C#[NH+] | 98.1 ± 2.1 |

| isomer | energy |
|---|---|
| CCC1CBC(=N)O1 | 0.0 |
| CCC1C[BH-](C#[NH+])O1 | 9.3 ± 0.6 |
| BCC(CC)OC#N | 21.9 ± 0.6 |

| isomer | energy |
|---|---|
| CC(=O)OCC1(O)OC(=O)CS1 | 0.0 |
| CC(=O)OCC(=O)OC(=O)CS | 4.6 ± 0.8 |
| CC(=O)OCC(=O)OC1(O)CS1 | 17.6 ± 0.8 |
| C=C1OCC(O)(OC(=O)CS)O1 | 25.6 ± 0.8 |

| isomer | energy |
|---|---|
| CC(C)C(C)(F)C=O | 0.0 |
| CC(C)C(F)/C=C/O | 9.9 ± 0.6 |
| CC(C)[C@]1(F)C[C@@H]1O | 20.6 ± 0.6 |

| isomer | energy |
|---|---|
| CCCC(=O)OC(=O)CON=O | 0.0 |
| CCCC(=O)OC(=O)C[N+](=O)[O-] | 0.5 ± 0.8 |
| CCCC(=O)OC(=O)/C=[N+](/[O-])O | 5.5 ± 0.9 |
| CCCC(=O)OCC(=O)[N+](=O)[O-] | 8.0 ± 0.8 |
| C=[N+]([O-])OC(=O)OC(=O)CCC | 14.7 ± 0.8 |

| isomer | energy |
|---|---|
| CC1=NC(F)(F)P(Cl)O1 | 0.0 |
| FCC1N=C(F)P(Cl)O1 | 13.3 ± 0.6 |
| FC1(F)N=CCOP1Cl | 17.4 ± 0.7 |
| FP1O[C@H]2CN2[C@@]1(F)Cl | 29.2 ± 0.6 |
| FC1(F)N2CC2OP1Cl | 32.2 ± 0.6 |
| O=CCN1P(Cl)C1(F)F | 41.8 ± 0.6 |

| isomer | energy |
|---|---|
| CC(=C=O)C(C)CC#N | 0.0 |
| C[C@H]1C=C=NC(=O)[C@@H]1C | 28.6 ± 0.6 |
| CC1=C(O)N=C=CC1C | 44.2 ± 0.6 |
| CC1=CC2=N[C@@]2(O)[C@@H]1C | 54.4 ± 0.6 |